[1,3] hydrogen shift, calculated barrier (electronic energies, gas phase; closed-shell steps only; machine-learned potential, ±0.6 kcal/mol)

barrier in kcal/mol
- CC(=S)C1(C)NN1 → C=C(S)C1(C)NN1: 66
- COCOC(=O)NOC → COCO/C(O)=N\OC: 50
- C=C1NCC(C=S)C1=O → C=C1NCC(C=S)=C1O: 70
- C=C1NC=C(Br)O1 → Cc1ncc(Br)o1: 55
- C/C(=N\[C@H](N)S)[C@H](C)O → C/C(=N\[C@H]([NH3+])[S-])[C@H](C)O: 29
- C=NNC(C=N)OC → C/N=N/C(C=N)OC: 70
- CCN(C)C=C=C(N)SC → CCN(C)/C=C\C(=N)SC: 48
- CC1=C(P)SCCN1O → CC1C(=P)SCCN1O: 71
- CCC(O)=C=C(O)OC → CCC(=O)/C=C(/O)OC: 40
- CCCC/C=C(/O)S → CCCCCC(=O)S: 54